Substituent effects on [R]CC(=O)C=C with nitrone ([3+2] cycloaddition), calculated (electronic energies, gas phase; relative to separate molecules; lowest routes found; from a machine-learned potential, ±0.8 kcal/mol)

R = 2-furyl: C=CC(=O)Cc1ccco1.C=[N+](C)[O-] → CN1CC(C(=O)Cc2ccco2)CO1

R,barrier / kcal/mol,reaction energy / kcal/mol
cyano,4.7,-29.9
dimethylphosphino,6.1,-30.3
H,9.5,-28.9
2-furyl,11.0,-30.2
cyclobutyl,11.5,-28.3